[R]CC(=O)Cl with vinyl alcohol (addition): calculated barriers for 7 substituents R (gas phase, no zero-point energy; relative to separate molecules; closed-shell steps only; lowest routes found; machine-learned potential, ±0.7 kcal/mol)

R = mercapto: C=CO.O=C(Cl)CS → O=CCOC(Cl)CS

R,barrier / kcal/mol,reaction energy / kcal/mol
trifluoromethoxy,52.2,-5.9
mercapto,52.4,-5.5
methyl,54.1,-3.1
cyanomethyl,55.2,-4.2
silyl,55.4,-1.0
cyclopropyl,56.2,-3.8
isopropyl,58.3,-2.3